Loss of acetic acid, calculated (electronic energies, gas phase; closed-shell steps only)

(barrier; kcal/mol)
CC(=O)OC1CCN1 → C1=NCC1.CC(=O)O: 26.2 ± 0.6
CC(O)(O)C(N)(Cl)N=S → CC(=O)O.N/C(Cl)=[NH+]\[S-]: 19.3 ± 2.1
CC(O)(O)C(N)(Cl)N=S → CC(=O)O.N/C(Cl)=N/S: 18.3 ± 2.1
CC(=O)OC1(C)CO1 → C=C1CO1.CC(=O)O: 62.4 ± 0.3